Calculated reactions, lowest barriers found (gas phase, no zero-point energy; products in contact; ±3 kJ/mol)

Reactions of CN(C)C(Cl)CC[O-]

| product | barrier (kJ/mol) | reaction energy (kJ/mol) |
|---|---|---|
| CN(C)[C]CCO.[Cl-] | 78 | -52 |
| CN(C)[C-](Cl)CCO | 84 | 64 |
| CN(C)/C=C/CO.[Cl-] | 138 | -150 |

Reactions of CC(=O)NC(Cl)CC[O-]

| product | barrier (kJ/mol) | reaction energy (kJ/mol) |
|---|---|---|
| C=CNC(C)=O.C=O.[Cl-] | 63 | -155 |
| C/C([O-])=N/C(Cl)CCO | 220 | -94 |
| C1CO1.CC(=O)N[CH-]Cl | 234 | 198 |

Reactions of CCC(Cl)CC[O-]

| product | barrier (kJ/mol) | reaction energy (kJ/mol) |
|---|---|---|
| C/C=C/CCO.[Cl-] | 36 | -133 |
| CCC1CCO1.[Cl-] | 50 | -91 |
| C=CCC.C=O.[Cl-] | 59 | -77 |
| CC[C-](Cl)CCO | 74 | 57 |
| CC/C=C/CO.[Cl-] | 137 | -127 |
| C1CO1.CC[CH-]Cl | 281 | 249 |

Reactions of [O-]CCC(Cl)c1ccc(Cl)cc1

| product | barrier (kJ/mol) | reaction energy (kJ/mol) |
|---|---|---|
| OCCC(Cl)c1[c-]cc(Cl)cc1 | 42 | 35 |
| Clc1ccc(C2CCO2)cc1.[Cl-] | 54 | -92 |
| OCC[C-](Cl)c1ccc(Cl)cc1 | 56 | 4 |
| ClC1=C[C@H]2OCC[C@@H](Cl)C2=C[CH-]1 | 64 | 43 |
| C=Cc1ccc(Cl)cc1.C=O.[Cl-] | 69 | -86 |
| OC/C=C/c1ccc(Cl)cc1.[Cl-] | 146 | -152 |
| OC/C=C\c1ccc(Cl)cc1.[Cl-] | 167 | -121 |
| O[CH-]CC(Cl)c1ccc(Cl)cc1 | 241 | 145 |